[3+2] cycloaddition, calculated barrier and reaction energy (electronic energies, gas phase; relative to separate molecules; ±0.7 kcal/mol)

(barrier, reaction energy; kcal/mol)
C=NC.O=[N+]([O-])O → CN1CON(O)O1: 39, 22
C=NCC1CC1.CN=[N+]=[N-] → CN1CN(CC2CC2)N=N1: 22, -15
C/N=C/C=O.CN=[N+]=[N-] → CN1N=NN(C)C1C=O: 21, -13
C/N=C/c1ccccc1.C=[O+][O-] → C/N=C/C1=CC=C[C@H]2COO[C@@H]12: 8, -32
C=NCC(F)(F)F.CN=[N+]=[N-] → CN1CN(CC(F)(F)F)N=N1: 20, -15
C=NC.CN=[N+]=[N-] → CN1CN(C)N=N1: 22, -16